Isomers, calculated energies in kcal/mol (electronic energies, gas phase; best shapes found)

C=C(C)/C(=C/Cl)CC=O  0.0
CC1=C2C[C@@H](OC1)[C@@H]2Cl  52.8 ± 0.6
CC1=C2C[C@@H](C1)O[C@@H]2Cl  68.3 ± 2.1

CSC1=CCC(N)N1  0.0
CSC(=N)C(C)C=N  2.1 ± 0.6
CSC(=N)C/C=C/N  3.0 ± 0.6
CSC(=N)/C=C/CN  7.1 ± 0.6
CSC(=N)[C@@H]1C[C@H]1N  12.5 ± 0.6
CS/C(N)=C1\CC1N  32.0 ± 0.6
CS/C(N)=C/C[C]N  42.3 ± 0.6

O=C1N=C2CC=C2CS1  0.0
C=CC1=C=NC(=O)SC1  20.0 ± 0.6
O=C=NC12CC=C1CS2  24.8 ± 0.6
O=C1NC2=CC=C2CS1  30.2 ± 0.7

C=C1SCC(=O)COC1=O  0.0
C=C1SCC(C=O)OC1=O  1.2 ± 0.7
C=C1SCC(=O)OCC1=O  2.0 ± 0.7
C=C1SC=C(CO)OC1=O  6.0 ± 0.7
O=C=C1COCC(=O)CS1  15.5 ± 0.7
C=C1SCC2(CO2)OC1=O  17.1 ± 0.7

BrP1C=CCC=CS1  0.0
C=C1CC=CP(Br)S1  0.1 ± 0.6
S=C1CC=CP(Br)C1  1.8 ± 0.6
BrP1C=C[C@@H]2C[C@@H]2S1  7.2 ± 0.6
S=C1CC(/C=P/Br)C1  28.1 ± 0.6
C#CC/C=C\P(S)Br  31.5 ± 0.6

C=C1C(=O)[C@@H]2CN[C@H]1C2  0.0
C#CC(=O)C1CCNC1  30.5 ± 0.6
C#C[C@@]1(O)[C@@H]2CCN1C2  54.2 ± 0.6
[CH-]=C1C(=O)C2CC[NH+]1C2  60.5 ± 0.6
C=C=C([O-])C1CC=[NH+]C1  74.0 ± 0.6
C#CC(=O)C1[CH-]C[NH2+]C1  99.8 ± 0.7

C1=C[C@@H]2C[C@H]3C[C@H]3C2=C[CH+]1  0.0
C=CC[CH+]c1ccccc1  1.2 ± 0.4
[CH2+]/C=C/Cc1ccccc1  3.0 ± 0.4
C=CC1CC12C=C[CH+]C=C2  5.1 ± 0.4

C=C[C@@H]1C[C@](C)(S)N(CS)N1  0.0
C=CC1CC(C)(S)[NH+](C[S-])N1  16.0 ± 0.8
C=CC1CC(C)([S-])[NH+](CS)N1  16.3 ± 0.8
C=C[C@@H]1C[C@](C)(S)N([CH-]S)[NH2+]1  57.9 ± 0.8
C=C[C-]1CC(C)(S)[NH+](CS)N1  62.6 ± 0.8

CC(=S)C1=CBCC1  0.0
CCBC#CC(C)=S  26.9 ± 0.6
CCB1C=C=C(C)S1  30.2 ± 2.1
C=C(S)C#CBCC  31.7 ± 0.6
C=C1S/C1=C\BCC  35.6 ± 0.6

C=CN=C(Cl)Cl  0.0
ClC1=NC(Cl)C1  3.1 ± 0.4
[C-]#[N+]C(C)(Cl)Cl  7.8 ± 0.4
ClC1(Cl)CC=N1  9.3 ± 0.4
ClN1[C@@H]2C[C@@]21Cl  61.5 ± 0.4